Computed reactions, easiest found (gas phase, no zero-point energy; relative to the pair in contact; products in contact; from a machine-learned potential, ±0.8 kcal/mol)

O=[N+]([O-])CCCl.O=[N+]=O
1. N#[O+].O=[O+]N([O-])CCCl; Ea = 43.3 kcal/mol, ΔE 34.8 kcal/mol  (substitution at oxygen)

CC(Cl)S(C)=O.[OH-]
1. C/C(Cl)=S(/C)[O-].O; Ea = 1.5 kcal/mol, ΔE -5.4 kcal/mol  (hydrogen transfer between molecules)
2. C=S([O-])C(C)Cl.O; Ea = 6.1 kcal/mol, ΔE -4.2 kcal/mol  (hydrogen transfer between molecules)

COc1ccc(CCCl)cc1.[OH-]
1. C=Cc1ccc(OC)cc1.O.[Cl-]; Ea = 6.5 kcal/mol, ΔE -36.4 kcal/mol  (loss of chloride)
2. COc1ccc(CCO)cc1.[Cl-]; Ea = 7.4 kcal/mol, ΔE -39.8 kcal/mol  (substitution at carbon)

COc1ccc(C(C)Cl)cc1.[BH4-]
1. B.CCc1ccc(OC)cc1.[Cl-]; Ea = 22.8 kcal/mol, ΔE -10.8 kcal/mol  (loss of chloride)
2. B.C.COc1ccc([CH-]Cl)cc1; Ea = 65.3 kcal/mol, ΔE 49.6 kcal/mol  (loss of methane)
3. COC1=CC=C([C@@H](C)Cl)[C@@H]2[BH2-][C@H]12.[H][H]; Ea = 69.7 kcal/mol, ΔE 25.4 kcal/mol